Computed reactions, easiest found (electronic energies, gas phase; products apart; closed-shell steps only)

Reactant: CC/C(OC)=C(/C)O
Product: C/C=C(/OC)C(C)=O.[H][H]
Barrier: 259 ± 1 kJ/mol
Reaction energy: 85 ± 1 kJ/mol

Reactant: CC/C(OC)=C(/C)O
Product: C.C=C(OC)C(C)=O
Barrier: 275 ± 1 kJ/mol
Reaction energy: 13 ± 1 kJ/mol

Reactant: CC/C(OC)=C(/C)O
Product: C=C=C(CC)OC.O
Barrier: 353 ± 2 kJ/mol
Reaction energy: 107 ± 1 kJ/mol

Reactant: CC/C(OC)=C(/C)O
Product: C.CCC(=C=O)OC
Barrier: 388 ± 1 kJ/mol
Reaction energy: 97 ± 1 kJ/mol


Reactant: CC(CO)OC(F)(F)F
Product: C=CCO.OC(F)(F)F
Barrier: 238 ± 3 kJ/mol
Reaction energy: 83 ± 3 kJ/mol

Reactant: CC(CO)OC(F)(F)F
Product: CC(F)CO.O=C(F)F
Barrier: 245 ± 3 kJ/mol
Reaction energy: 46 ± 3 kJ/mol

Reactant: CC(CO)OC(F)(F)F
Product: C/C=C/O.OC(F)(F)F
Barrier: 262 ± 3 kJ/mol
Reaction energy: 59 ± 3 kJ/mol

Reactant: CC(CO)OC(F)(F)F
Product: CC(O)COC(F)(F)F
Barrier: 282 ± 3 kJ/mol
Reaction energy: -3 ± 3 kJ/mol

Reactant: CC(CO)OC(F)(F)F
Product: C=C(C)OC(F)(F)F.O
Barrier: 315 ± 3 kJ/mol
Reaction energy: 52 ± 3 kJ/mol

Reactant: CC(CO)OC(F)(F)F
Product: CCC(O)OC(F)(F)F
Barrier: 467 ± 3 kJ/mol
Reaction energy: -25 ± 3 kJ/mol

Reactant: CC(CO)OC(F)(F)F
Product: CC(=O)CO.FC(F)F
Barrier: 560 ± 3 kJ/mol
Reaction energy: 49 ± 3 kJ/mol


Reactant: CC(CO)c1ccc(C(F)(F)F)cc1
Product: C/C=C1\C=CC(C(F)(F)F)=CC1.C=O
Barrier: 255 ± 4 kJ/mol
Reaction energy: 210 ± 4 kJ/mol


Reactant: N=C=CN=O
Product: N#C/C=N\O
Barrier: 43 ± 1 kJ/mol
Reaction energy: -138 ± 2 kJ/mol

Reactant: N=C=CN=O
Product: N=C1C=NO1
Barrier: 58 ± 2 kJ/mol
Reaction energy: -51 ± 2 kJ/mol

Reactant: N=C=CN=O
Product: N#C/C=[NH+]/[O-]
Barrier: 167 ± 2 kJ/mol
Reaction energy: -99 ± 2 kJ/mol

Reactant: N=C=CN=O
Product: c1cnon1
Barrier: 177 ± 2 kJ/mol
Reaction energy: -113 ± 2 kJ/mol

Reactant: N=C=CN=O
Product: N=C=C=NO
Barrier: 205 ± 1 kJ/mol
Reaction energy: 42 ± 2 kJ/mol


Reactant: CC1=CCN1C(F)F
Product: C=C/C(C)=N/C(F)F
Barrier: 133 ± 2 kJ/mol
Reaction energy: -60 ± 2 kJ/mol

Reactant: CC1=CCN1C(F)F
Product: CC1=[N+](C(F)F)[CH-]C1
Barrier: 258 ± 2 kJ/mol
Reaction energy: 168 ± 2 kJ/mol

Reactant: CC1=CCN1C(F)F
Product: C=C=CCNC(F)F
Barrier: 357 ± 2 kJ/mol
Reaction energy: 20 ± 2 kJ/mol


Reactant: CC(=O)NC(CO)CN(C)C
Product: CN(C)C[C@H]1CO[C@](C)(O)N1
Barrier: 197 ± 3 kJ/mol
Reaction energy: 56 ± 3 kJ/mol

Reactant: CC(=O)NC(CO)CN(C)C
Product: C=C=O.CN(C)CC(N)CO
Barrier: 332 ± 3 kJ/mol
Reaction energy: 200 ± 3 kJ/mol

Reactant: CC(=O)NC(CO)CN(C)C
Product: C=O.CC(=O)NCCN(C)C
Barrier: 419 ± 3 kJ/mol
Reaction energy: 110 ± 3 kJ/mol

Reactant: CC(=O)NC(CO)CN(C)C
Product: CNC(CO)CN(C)C.[C-]#[O+]
Barrier: 503 ± 9 kJ/mol
Reaction energy: 137 ± 3 kJ/mol


Reactant: N[C@H]1CCN[C@H]1S
Product: N[C@H]1CC[NH2+][C@H]1[S-]
Barrier: 112 ± 2 kJ/mol
Reaction energy: 71 ± 2 kJ/mol

Reactant: N[C@H]1CCN[C@H]1S
Product: NC1C=NCC1.S
Barrier: 155 ± 2 kJ/mol
Reaction energy: 57 ± 2 kJ/mol

Reactant: N[C@H]1CCN[C@H]1S
Product: NCCCNC=S
Barrier: 292 ± 2 kJ/mol
Reaction energy: -3 ± 2 kJ/mol

Reactant: N[C@H]1CCN[C@H]1S
Product: N.SC1C=CCN1
Barrier: 296 ± 2 kJ/mol
Reaction energy: 60 ± 2 kJ/mol

Reactant: N[C@H]1CCN[C@H]1S
Product: N[C@H]1[CH-]C[NH2+][C@H]1S
Barrier: 304 ± 2 kJ/mol
Reaction energy: 271 ± 2 kJ/mol

Reactant: N[C@H]1CCN[C@H]1S
Product: NC1(S)CCCN1
Barrier: 451 ± 3 kJ/mol
Reaction energy: -20 ± 2 kJ/mol


Reactant: CC(OS(C)(=O)=O)C1CC1
Product: C=CC1CC1.CS(=O)(=O)O
Barrier: 163 ± 3 kJ/mol
Reaction energy: 81 ± 3 kJ/mol

Reactant: CC(OS(C)(=O)=O)C1CC1
Product: C=S(=O)(O)OC(C)C1CC1
Barrier: 285 ± 3 kJ/mol
Reaction energy: 203 ± 3 kJ/mol

Reactant: CC(OS(C)(=O)=O)C1CC1
Product: CS1(=O)(O)CC(C2CC2)O1
Barrier: 342 ± 3 kJ/mol
Reaction energy: 212 ± 3 kJ/mol

Reactant: CC(OS(C)(=O)=O)C1CC1
Product: CC(=O)C1CC1.C[SH](=O)=O
Barrier: 401 ± 3 kJ/mol
Reaction energy: 90 ± 3 kJ/mol